Isomers by computed energy, kJ/mol (gas phase, electronic energies; best shapes found; machine-learned potential, ±1.5 kJ/mol)

| isomer | energy |
|---|---|
| C[C@]12CC[C@H](OC1=O)O2 | 0 |
| CC1(C(=O)O)CC=CO1 | 28 |
| C=C1CCC(O)OC1=O | 29 |